Lowest calculated barriers found (gas phase, electronic energies; products apart; from a machine-learned potential, ±0.7 kcal/mol)

**C=CN(/C=C/S)N(C)CN**
* C/N=C\N.C=C/N=C/CS, activation energy 44.2 kcal/mol   ΔE -16.3 kcal/mol
* C/C=N\C=C\S.C/N=C/N, activation energy 45.7 kcal/mol   ΔE -17.2 kcal/mol
* C=CN(CC=S)N(C)CN, activation energy 61.5 kcal/mol   ΔE 4.5 kcal/mol